Calculated reaction energies (gas phase, electronic energies; reactants and products apart; machine-learned potential)

CC1=CC(C)(CF)C1
- C=C(C)/C=C(/C)CF: reaction energy -5.4 ± 0.6 kcal/mol
- C=C(C)/C=C(\C)CF: reaction energy -5.4 ± 0.6 kcal/mol
- C=C=CC(C)(C)CF: reaction energy 7.3 ± 0.6 kcal/mol

---

OC1(Cl)CC1
- Cl.O=C1CC1: reaction energy 20.5 ± 0.3 kcal/mol
- C=C(O)CCl: reaction energy -10.8 ± 0.4 kcal/mol
- Cl.OC1=CC1: reaction energy 42.8 ± 0.3 kcal/mol
- CCC(=O)Cl: reaction energy -30.0 ± 0.3 kcal/mol
- C=C(Cl)CO: reaction energy -5.8 ± 0.4 kcal/mol
- ClC1=CC1.O: reaction energy 41.0 ± 0.3 kcal/mol

---

CN(C(=N)CCN)C(F)[SiH3]
- CN1C[SiH2]NCCC1=N.F: reaction energy -25.7 ± 0.7 kcal/mol
- CNC(F)[SiH3].N#CCCN: reaction energy 7.0 ± 0.7 kcal/mol
- CN(/C(N)=C/CN)C(F)[SiH3]: reaction energy 7.4 ± 0.7 kcal/mol
- C/N=C(\F)[SiH3].N=CCCN: reaction energy 17.3 ± 0.7 kcal/mol

---

C=C=C=C=NO.CC(=S)P1CO1
- CC1(P2CO2)CC#C/C(=N/O)S1: reaction energy -29.4 ± 0.9 kcal/mol
- C=C=C=C=NOC(C)(S)P1CO1: reaction energy -11.7 ± 0.8 kcal/mol